Calculated relative energies of isomers, kcal/mol (gas phase, no zero-point energy; best shapes found; ±0.7 kcal/mol)

CC(/C=C\C=N)=C\N  0
C[C@]12NC=C[C@H]1[C@@H]2N  4
CC1=[NH+][CH-]C=CC1N  8

---

CC1=C[C@H](N)O[C@@]1(Cl)C=O  0
CC1=C(Cl)[C@@H](O)O[C@H]1C=N  6
CC1=C(Cl)[C@H]2O[C@@H](N)[C@@H]1O2  10
CC1=C[C@H](N)O[C@H]2O[C@@]12Cl  17
C[C@]12O[C@H]1[C@H](N)OC=C2Cl  20